Computed reactions, easiest found (electronic energies, gas phase; reactants and products apart; closed-shell steps only; machine-learned potential)

**CCC1(C)O[SiH2]1**
→ C/C=C(/C)[SiH2]O: activation energy 1.71 ± 0.02 eV, energy change -1.22 ± 0.02 eV
→ C=C(CC)[SiH2]O: activation energy 1.79 ± 0.02 eV, energy change -1.19 ± 0.02 eV
→ C=CCC.O=[SiH2]: activation energy 2.33 ± 0.02 eV, energy change 0.78 ± 0.02 eV

**CS(=O)(=O)CC(=O)/C=C/C1CO1**
→ CS(=O)(O)=CC(=O)/C=C/C1CO1: activation energy 2.65 ± 0.04 eV, energy change 1.49 ± 0.04 eV  ([1,3] hydrogen shift)
→ CC(=O)/C=C/C(=O)CS(C)(=O)=O: activation energy 2.83 ± 0.10 eV, energy change -1.20 ± 0.04 eV
→ C=S(C)(=O)OC(C=C=O)C1CO1: activation energy 2.87 ± 0.04 eV, energy change 2.57 ± 0.04 eV  ([3,3] sigmatropic shift)

**C=C(S[SiH2]C)C(C)O**
→ C=C(S)C(C)O[SiH2]C: activation energy 1.37 ± 0.02 eV, energy change -0.31 ± 0.02 eV
→ C[SiH-]/[S+]=C(\C)C(C)O: activation energy 2.69 ± 0.09 eV, energy change 1.70 ± 0.09 eV  ([1,4] hydrogen shift)
→ C[SiH2]SC(C)(C)C=O: activation energy 2.79 ± 0.02 eV, energy change -0.41 ± 0.02 eV
→ C[C@@H](O)[C@]1(C)S[Si@@H]1C: activation energy 3.06 ± 0.02 eV, energy change -0.32 ± 0.02 eV
→ C=CC(=C)S[SiH2]C.O: activation energy 3.08 ± 0.02 eV, energy change 0.58 ± 0.02 eV  (loss of water)
→ C.C=C1S[SiH2]CC1O: activation energy 3.63 ± 0.02 eV, energy change 0.19 ± 0.02 eV  (loss of methane)
→ C=C=C(C)O.C[SiH2]S: activation energy 3.74 ± 0.02 eV, energy change 1.44 ± 0.02 eV
→ C=CS[SiH2]C.CC=O: activation energy 3.84 ± 0.02 eV, energy change 0.74 ± 0.02 eV  (loss of acetaldehyde)

**C=CC(C)=O.CN=[N+]=[N-]**
→ C/N=N/N1CC1C(C)=O: activation energy 1.42 ± 0.03 eV, energy change 0.21 ± 0.03 eV  ([2+1] cycloaddition)